[1,5] shift of a group: 10 computed examples (electronic energies, gas phase; closed-shell steps only; machine-learned potential)

(barrier, reaction energy; eV)
NP/C=C1\NO1 → [O-]C1=CP[NH2+]N1: 0.48 ± 0.02, -0.97 ± 0.02
C=N/C=N\N(Cl)C(N=S)NC → CNC(N=S)/N=N/C=N\CCl: 0.80 ± 0.09, -1.02 ± 0.09
CCOC1N=CC=C1C → CCOC1(C)C=CN=C1: 1.80 ± 0.03, +0.37 ± 0.03
C=CC=C=C(C)Cl → CC#C/C=C\CCl: 1.88 ± 0.02, -0.09 ± 0.02
CC(=S)n1ccnc1 → CC(=S)C1N=CC=N1: 2.16 ± 0.02, +0.92 ± 0.02
C=C/C(C(=N)Br)=C(\N)OC → C=C/C(C(N)=O)=C(\Br)NC: 2.27 ± 0.03, -1.20 ± 0.03
FC1CC=CN=C1N(F)Cl → FC1C=NC(N(F)Cl)=CC1: 2.76 ± 0.03, +0.03 ± 0.03
CC(N)C#CC(F)=S → CC=C=C=C(F)SN: 3.29 ± 0.03, +0.92 ± 0.02
CC/C=C(O)\C(C)=N\C → C=C/C(O)=C(/C)N(C)C: 3.34 ± 0.09, +0.65 ± 0.03
C=CC=C=C(C)Cl → CC/C=C\C#CCl: 3.70 ± 0.02, +0.35 ± 0.02